Calculated reaction path (gas phase, no zero-point energy; ±0.019 eV)

COCCC(=O)C[O-] → COC/C=C(\[O-])CO ([1,4] hydrogen shift)

17
reactant, positions in Å
C -0.2 0.2 0.3
C 0.8 0.7 1.3
O 1.5 -0.0 2.0
C 0.8 2.3 1.4
O 0.2 2.9 0.4
C -0.0 -1.3 0.0
O -1.0 -1.9 -0.8
C -1.0 -1.4 -2.1
H -1.2 0.4 0.7
H -0.1 0.8 -0.6
H 0.3 2.4 2.5
H 1.9 2.5 1.6
H 1.0 -1.5 -0.4
H -0.0 -1.9 1.0
H -1.2 -0.3 -2.1
H -1.8 -2.0 -2.6
H -0.0 -1.6 -2.6

17
transition state, 0.53 eV above the reactant
C -0.3 0.0 0.6
C 0.8 0.6 1.3
O 1.8 -0.0 1.8
C 0.8 2.1 1.2
O 0.0 2.4 0.1
C -0.2 -1.4 0.2
O -1.1 -1.8 -0.9
C -0.8 -1.2 -2.1
H -1.3 0.3 1.0
H -0.3 1.2 -0.2
H 0.3 2.5 2.1
H 1.8 2.5 1.1
H 0.9 -1.6 -0.1
H -0.4 -2.1 1.0
H -1.0 -0.1 -2.0
H -1.5 -1.6 -2.8
H 0.2 -1.3 -2.4

17
product, -0.49 eV relative to the reactant
C -0.6 -0.0 0.7
C 0.6 0.7 0.7
O 1.8 0.2 0.6
C 0.5 2.2 0.8
O -0.7 2.8 0.5
C -0.6 -1.5 0.5
O -0.9 -2.0 -0.8
C 0.1 -1.6 -1.8
H -1.5 0.5 0.9
H -1.2 2.1 -0.0
H 0.7 2.5 1.9
H 1.3 2.6 0.2
H 0.4 -1.9 0.8
H -1.3 -2.0 1.1
H 0.2 -0.5 -1.8
H -0.2 -1.9 -2.7
H 1.1 -2.0 -1.5

Changing bonds at start, saddle and product (Å; atoms numbered as listed): C1–H10 1.09, 1.34, 2.34; O5–H10 2.32, 1.32, 0.96


C=C/C(=C/CN)CC → C=CC1(CCN)CC1

21
reactant, positions in Å
C -1.5 -1.2 2.2
C -1.5 -0.3 1.3
C -0.4 0.1 0.4
C -0.6 0.9 -0.6
C 0.4 1.4 -1.6
N 0.3 2.9 -1.7
C 0.9 -0.6 0.6
C 1.1 -1.9 -0.1
H -2.4 -1.4 2.8
H -0.6 -1.8 2.5
H -2.5 0.2 1.0
H -1.6 1.4 -0.7
H 1.3 1.0 -1.4
H 0.0 1.1 -2.6
H 0.7 3.3 -0.8
H 1.0 3.2 -2.4
H 1.1 -0.7 1.7
H 1.7 0.1 0.3
H 0.2 -2.6 0.2
H 1.0 -1.8 -1.2
H 2.0 -2.4 0.1

21
transition state, 3.29 eV above the reactant
C -1.2 -0.2 2.8
C -1.4 0.1 1.4
C -0.4 -0.1 0.5
C -0.5 0.2 -1.0
C 0.5 1.0 -1.7
N 0.2 2.4 -1.4
C 0.9 -0.9 0.7
C 0.9 -1.9 -0.5
H -2.1 -0.0 3.4
H -0.3 -0.6 3.2
H -2.3 0.5 1.1
H -1.5 0.4 -1.3
H 1.5 0.7 -1.4
H 0.4 0.9 -2.8
H 0.4 2.6 -0.4
H 0.9 3.0 -2.0
H 0.9 -1.4 1.6
H 1.8 -0.3 0.6
H 0.2 -2.7 -0.4
H -0.1 -0.9 -1.3
H 1.9 -2.2 -0.9

21
product, 0.42 eV relative to the reactant
C -0.7 0.2 2.3
C -1.0 -0.1 1.0
C -0.1 -0.7 0.0
C -0.1 -0.0 -1.3
C 0.4 1.4 -1.4
N -0.4 2.4 -0.7
C 1.2 -1.3 0.4
C 0.1 -2.2 0.0
H -1.4 0.6 3.0
H 0.3 0.1 2.7
H -2.0 0.0 0.7
H -1.2 0.0 -1.7
H 1.5 1.4 -1.0
H 0.5 1.7 -2.4
H -0.4 2.2 0.3
H -0.1 3.3 -0.9
H 1.5 -1.2 1.5
H 2.1 -1.1 -0.3
H -0.4 -2.7 0.8
H 0.4 -0.6 -2.0
H 0.2 -2.7 -0.9

Changing bonds at start, saddle and product (Å; atoms numbered as listed): C8–H20 1.09, 1.63, 2.60; C3–C8 2.52, 2.43, 1.51; C4–H20 3.23, 1.24, 1.09